Isomers, calculated energies in kcal/mol (gas phase, no zero-point energy; best shapes found; machine-learned potential, ±0.7 kcal/mol)

| isomer | energy |
|---|---|
| CP1NCCC1(N)CN | 0 |
| C=CC(N)(CN)P(C)N | 8 |
| C=[C-]C([NH3+])(CN)P(C)N | 76 |

| isomer | energy |
|---|---|
| C[C@@H]1C[C@@](C)(S)C[SiH2]P1C | 0 |
| C[SiH2]P(C)C(C)CC(C)=S | 13 |
| C=CCC(C)(S)C[SiH2]PC | 24 |

| isomer | energy |
|---|---|
| CP(C)(=O)[C@@H]1CCC[C@H]1CO | 0 |
| CP1(C)(O)OCC2CCCC21 | 13 |
| C=P(C)(O)C1CCCC1CO | 38 |
| CP(C)(O)=C1CCCC1CO | 41 |
| CP1(C)(O)C2CCC1C2CO | 57 |

| isomer | energy |
|---|---|
| CCC(CCO)C1=NCC1 | 0 |
| OCCCCCC1=NCC1 | 1 |
| OCC[C@@H]1CC[C@@]12CCN2 | 8 |

| isomer | energy |
|---|---|
| C=CN=C=CO | 0 |
| C#C/N=C/CO | 2 |
| C#CNC1CO1 | 18 |

| isomer | energy |
|---|---|
| C=NC(C)SCNC | 0 |
| C=NCSC(C)NC | 1 |
| CC1SCN(C)N1C | 6 |
| C[C-]1SC[NH+](C)N1C | 76 |